Reactions found by calculation (gas phase, electronic energies; relative to separate molecules; products apart, ions in contact; closed-shell steps only)

CN[CH:1]1C(C)=NS[O:2]1 → CN/[CH:1]=C(/C)N=S=[O:2] (ring opening): broken C1–O2; energy change -3 ± 1 kcal/mol, barrier 25 ± 1 kcal/mol

CN[CH:1]1O[S:2]N=C1C → CN[C:1]1=C(C)N=[SH:2]O1 ([1,4] hydrogen shift): broken C1–H3; formed S2–H3; energy change 37 ± 1 kcal/mol, barrier 49 ± 1 kcal/mol

CN[CH:1]1[O:2][S:3]N=[C:4]1C → CN[C:1](=[O:2])[CH:4](C)N=[S:3] (rearrangement): broken C1–H5, O2–S3; formed C4–H5; energy change -1 ± 2 kcal/mol, barrier 61 ± 2 kcal/mol

CC1=[N:4]SO[CH:3]1[NH:2][CH3:1] → CC1=[CH:3]OS[NH:4]1.[CH2:1]=[NH:2] (fragmentation): broken C1–H5, N2–C3; formed N4–H5; energy change 38 ± 1 kcal/mol, barrier 64 ± 1 kcal/mol

CN[CH:1]1C(C)=N[S:3][O:2]1 → CN[C:1](/C(C)=N\[SH:3])=[O:2] (rearrangement): broken C1–H4, O2–S3; formed S3–H4; energy change -17 ± 1 kcal/mol, barrier 71 ± 1 kcal/mol


C=C(C1=[N:2]CC1)[PH2:1] → C=C(C1=[NH+:2]CC1)[PH-:1] ([1,4] hydrogen shift): broken P1–H3; formed N2–H3; energy change 30 ± 2 kcal/mol, barrier 36 ± 1 kcal/mol

C=C(P)C1=N[CH2:1][CH2:2]1 → C=C(P)C(N=[CH2:1])=[CH2:2] (ring opening): broken C1–C2; energy change 0 ± 1 kcal/mol, barrier 38 ± 1 kcal/mol

C1CC(C(=[CH2:1])[PH2:2])=N1 → C1CC(C([CH3:1])=[PH:2])=N1 ([1,3] hydrogen shift): broken P2–H3; formed C1–H3; energy change -4 ± 1 kcal/mol, barrier 66 ± 1 kcal/mol

PC(C1=N[CH2:2]C1)=[CH2:1] → P/C(=C1\C[CH:2]=N1)[CH3:1] ([1,5] hydrogen shift): broken C2–H3; formed C1–H3; energy change 2 ± 1 kcal/mol, barrier 82 ± 1 kcal/mol


CC[N:1]1[CH2:2][C:3]1=O → CC[N:1]=[CH2:2].[O+]#[C-:3] (retro-[2+1] cycloaddition): broken N1–C3, C2–C3; energy change -13 ± 1 kcal/mol, barrier 35 ± 1 kcal/mol

C[CH2:1][N:2]1C(=O)[CH2:3]1 → C/[CH:1]=[N:2]/C(=O)[CH3:3] (rearrangement): broken C1–H4, N2–C3; formed C3–H4; energy change -32 ± 1 kcal/mol, barrier 49 ± 2 kcal/mol

C[CH2:1][N:2]1C(=[O:4])[CH2:3]1 → C/[CH:1]=[N:2]/C(=[CH2:3])[OH:4] (rearrangement): broken C1–H5, N2–C3; formed O4–H5; energy change -17 ± 1 kcal/mol, barrier 49 ± 1 kcal/mol

C1C(=[O:4])[N:3]1[CH2:2][CH3:1] → C1C([OH:4])=[N:3]1.[CH2:1]=[CH2:2] (loss of ethylene): broken C1–H5, C2–N3; formed O4–H5; energy change 32 ± 1 kcal/mol, barrier 60 ± 1 kcal/mol


FC(=S)[CH:1]1N=C[S:2]1 → FC(=S)/[CH:1]=N/C=[S:2] (ring opening): broken C1–S2; energy change -2 ± 1 kcal/mol, barrier 20 ± 1 kcal/mol

FC(=S)[CH:1]1N=C[S:2]1 → FC(=S)/[CH:1]=N\C=[S:2] (ring opening): broken C1–S2; energy change 0 ± 1 kcal/mol, barrier 21 ± 1 kcal/mol

FC(=S)[CH:1]1[N:2]=[CH:3][S:4]1 → FC(=S)[CH:1]=[S:4].[N:2]#[CH:3] (retro-[2+2] cycloaddition): broken C1–N2, C3–S4; energy change 7 ± 1 kcal/mol, barrier 55 ± 1 kcal/mol

F[C:1](C1N=[CH:3][S:4]1)=[S:2] → F[C@:1]12[C@H](N=[CH:3][S:2]1)[S:4]2 (rearrangement): broken C3–S4; formed C1–S4, S2–C3; energy change -14 ± 1 kcal/mol, barrier 55 ± 1 kcal/mol


C[CH2:1]/C(F)=[CH:2]/Cl → C/[CH:1]=C(\F)[CH2:2]Cl ([1,3] hydrogen shift): broken C1–H3; formed C2–H3; energy change -2 ± 1 kcal/mol, barrier 75 ± 1 kcal/mol

C[CH2:1]/[C:2](=C/Cl)[F:3] → C[CH:1]=[C:2]=CCl.[FH:3] (loss of hydrogen fluoride): broken C1–H4, C2–F3; formed F3–H4; energy change 26 ± 1 kcal/mol, barrier 79 ± 1 kcal/mol

Cl/C=[C:2](/C[CH3:1])[F:3] → ClC=[C:2]1C[CH2:1]1.[FH:3] (loss of hydrogen fluoride): broken C1–H4, C2–F3; formed C1–C2, F3–H4; energy change 31 ± 1 kcal/mol, barrier 104 ± 1 kcal/mol

C[CH2:1]/[C:2](=C/Cl)[F:3] → C[CH:1](/[CH:2]=C\Cl)[F:3] (rearrangement): broken C1–H4, C2–F3; formed C1–F3, C2–H4; energy change -1 ± 1 kcal/mol, barrier 109 ± 1 kcal/mol

CC/[C:1]([F:2])=[CH:3]/Cl → CC/[CH:1]=[C:3](/Cl)[F:2] (rearrangement): broken C1–F2, C3–H4; formed C1–H4, F2–C3; energy change 2 ± 1 kcal/mol, barrier 116 ± 1 kcal/mol


CCSN[SH:1].FCC[C:2]#CS → CCSN[S-:1].FCC[CH:2]=C=[SH+] (hydrogen transfer between molecules): broken S1–H3; formed H3–C2; energy change 26 ± 2 kcal/mol, barrier 28 ± 2 kcal/mol

CCSN[SH:1].FCC[C:2]#[C:3]S → CCSN[S:1]/[C:2](CCF)=[CH:3]/S (addition): broken S1–H4; formed S1–C2, H4–C3; energy change -42 ± 1 kcal/mol, barrier 35 ± 1 kcal/mol

CCS[NH:1]S.FCC[C:2]#[C:3]S → CCS[N:1](S)/[C:3](S)=[CH:2]/CCF (addition): broken N1–H4; formed N1–C3, H4–C2; energy change -32 ± 1 kcal/mol, barrier 70 ± 1 kcal/mol